Computed reactions, easiest found (gas phase, electronic energies; reactants and products apart)

**CCC1SC(NC)=NN1C**

| product | barrier (eV) | reaction energy (eV) |
|---|---|---|
| CC/C=[N+](C)\N=C(/[S-])NC | 0.66 ± 0.03 | 0.55 ± 0.03 |
| CCC1S/C(=N\C)NN1C | 2.40 ± 0.03 | 0.35 ± 0.03 |
| CCC1=[N+](C)[N-]C(NC)S1 | 2.73 ± 0.03 | 1.04 ± 0.03 |
| CCC(S)N(C)N=C=NC | 3.12 ± 0.03 | 1.20 ± 0.03 |

**CO[C@@]1(Cl)N[C@H]1C**

| product | barrier (eV) | reaction energy (eV) |
|---|---|---|
| COC1=NC1C.Cl | 1.38 ± 0.02 | 0.91 ± 0.02 |
| COC(=N)C(C)Cl | 2.36 ± 0.02 | -1.14 ± 0.02 |
| C=CC(N)(Cl)OC | 2.82 ± 0.02 | -0.51 ± 0.02 |
| CC1N=C1Cl.CO | 2.95 ± 0.02 | 1.26 ± 0.02 |
| CNC(C)C(=O)Cl | 3.10 ± 0.02 | -1.33 ± 0.02 |
| CC1NC1=O.CCl | 3.52 ± 0.02 | 0.42 ± 0.02 |

**O=C(O)C/C(O)=C/Oc1ccccc1**

| product | barrier (eV) | reaction energy (eV) |
|---|---|---|
| O=C1CC(O)(O)C1Oc1ccccc1 | 2.17 ± 0.02 | 0.85 ± 0.02 |
| O=CC(=O)CC(=O)O.c1ccccc1 | 3.02 ± 0.02 | 0.19 ± 0.02 |

**O=[N+]([O-])/C=C(\O)CCCl**

| product | barrier (eV) | reaction energy (eV) |
|---|---|---|
| O=C(/C=[N+](/[O-])O)CCCl | 0.29 ± 0.03 | 0.21 ± 0.03 |
| [O-][N+](O)=C=C(O)CCCl | 2.79 ± 0.03 | 2.02 ± 0.03 |
| O=NO/C=C(\O)CCCl | 3.16 ± 0.03 | 0.40 ± 0.03 |

**C=C(O)CB(O)O**

| product | barrier (eV) | reaction energy (eV) |
|---|---|---|
| C=C(C)O.O=BO | 1.54 ± 0.02 | 1.10 ± 0.02 |
| C=C=CB(O)O.O | 3.36 ± 0.02 | 1.07 ± 0.02 |
| C#CCB(O)O.O | 3.59 ± 0.02 | 1.20 ± 0.02 |
| C=C=O.CB(O)O | 3.84 ± 0.02 | 0.77 ± 0.02 |

**CC#CC(=N)Cl.OCC1=C2CP12**

| product | barrier (eV) | reaction energy (eV) |
|---|---|---|
| CC1=C(C(=N)Cl)C12CP=C2CO | -0.05 ± 0.04 | -2.43 ± 0.04 |
| CC#C/C(Cl)=[NH+]\[C-]1CP=C1CO | -0.02 ± 0.04 | -1.96 ± 0.09 |